Calculated reaction path (gas phase, no zero-point energy; machine-learned potential, ±0.3 kcal/mol)

O=C1C=CC2=C(C2)O1 → O=C=C/C=C1/CC1=O (ring opening)

Start (Å)
O -1.89 1.81 1.35
C -1.12 1.06 0.84
C 0.15 0.60 1.44
C 0.96 -0.34 0.89
C 0.42 -0.95 -0.30
C -0.63 -0.40 -0.86
O -1.40 0.62 -0.48
C 0.38 -0.85 -1.84
H 0.39 1.10 2.37
H 1.91 -0.59 1.32
H 1.00 -0.11 -2.34
H 0.20 -1.76 -2.40

Saddle point (Å), 14.5 kcal/mol above the start
O -2.16 1.54 1.55
C -1.16 1.04 1.25
C 0.11 0.59 1.55
C 0.92 -0.28 0.79
C 0.38 -0.88 -0.32
C -0.59 -0.21 -1.00
O -1.38 0.71 -0.78
C 0.44 -0.88 -1.85
H 0.49 1.06 2.45
H 1.95 -0.40 1.10
H 1.19 -0.30 -2.39
H 0.15 -1.80 -2.34

Product (Å), 1.0 kcal/mol from the start
O -1.99 1.47 1.86
C -0.95 0.99 1.87
C 0.26 0.43 1.90
C 0.85 -0.19 0.74
C 0.28 -0.26 -0.47
C -0.76 0.03 -1.39
O -1.83 0.52 -1.64
C 0.43 -0.71 -1.91
H 0.78 0.47 2.85
H 1.83 -0.63 0.88
H 1.14 -0.17 -2.54
H 0.32 -1.76 -2.14

Bond lengths, start to saddle to product (Å; atoms in order): C2-O7 1.42, 2.07, 3.65